Calculated barriers (gas phase, no zero-point energy; ±0.7 kcal/mol)

**CN(C)C(O)(C#CO)N=O**
- CN(C)C1(O)C(=C=O)N1O: activation energy 33 kcal/mol
- C[NH+](C)C(O)(C#C[O-])N=O: activation energy 33 kcal/mol
- CN(C)C(=C=C=O)N=O.O: activation energy 44 kcal/mol
- CN(C)C(O)(C#C[O-])[NH+]=O: activation energy 45 kcal/mol
- CN(C)[C@@]1(O)N2O[C@@]21[C]O: activation energy 57 kcal/mol
- CN(C)C(O)(C=C=O)N=O: activation energy 62 kcal/mol